Calculated relative energies of isomers, kJ/mol (electronic energies, gas phase; best shapes found)

CN1CCNC1OC(=O)CF  0
CN(C)/C=N/COC(=O)CF  27 ± 3
C=NC(OC(=O)CF)N(C)C  70 ± 3

O=CCC(=O)C=O  0
O=C=C(O)CC=O  69 ± 1
O=C=C1CC(O)O1  142 ± 1

C[C@@H](O)[C@]1(Br)CN=CS1  0
C[C@H]1O[C@H]2NC[C@]1(Br)S2  33 ± 3
C=C[C@]1(Br)CN[C@H](O)S1  44 ± 3

CC(/C=C/O)=[O+]/[SiH3]  0
C/C(CC=O)=[O+]/[SiH3]  25 ± 2
CC(=O)C([SiH3])C=[OH+]  75 ± 2
CC(=O)/C=C/[OH+][SiH3]  131 ± 2

CCCC(CC)C(=O)S  0
CC[C@]1(O)CCC[C@H]1S  3 ± 3
CC[C@H]1CCC[C@]1(O)S  8 ± 3
CCCC(CC)C(O)=S  14 ± 3
CCCCCCC(O)=S  16 ± 3

CO[C@H](P)[C@H](N)[SiH3]  0
CO[C@H](P)[C@H]([NH3+])[SiH2-]  173 ± 2
CO[C-](P)C([NH3+])[SiH3]  265 ± 2

CC(N)=C(C=O)C=O  0
NC1COC=C1C=O  73 ± 2
CO/C=C(\C=N)C=O  137 ± 2
O=C[C@]12COC[C@H]1N2  156 ± 2
O[C@H]1N[C@@H]2COC=C12  242 ± 2
O/C=C1\[C@H]2CO[C@@H]1N2  247 ± 2
N[C@H]1CO[C@@H]2OC=C21  260 ± 2

FC1=NOCC1  0
CC1ON=C1F  79 ± 2
C=C/C(F)=[NH+]/[O-]  79 ± 2
C/C=C(/F)N=O  89 ± 2

C=C(/C(N)=N\O)C(C)CC=N  0
C=C1C(C)CCNC(N)=[N+]1[O-]  9 ± 3
C=C1[C@H](C)CCN[C@]1(N)N=O  32 ± 3
C=CC(C)CCNC(=N)N=O  72 ± 3
C[C@@H]1CCN[C@@]2(N=O)N[C@@]12C  79 ± 3
C[C@@H]1CCN2[C@](N)(N=O)[C@@]12C  84 ± 3

CCCOC(N)(Cl)CC  0
CCCC(N)(Cl)OCC  2 ± 3
CCCC(N)(CC)OCl  137 ± 3